Calculated reactions, lowest barriers found (gas phase, no zero-point energy; reactants and products apart; closed-shell steps only)

**COC(OC)OC(C)C**

| product | barrier (kcal/mol) | reaction energy (kcal/mol) |
|---|---|---|
| C=CC.COC(O)OC | 67.2 ± 0.4 | 16.1 ± 0.4 |
| COC(C)C.COC=O | 75.5 ± 0.4 | -1.4 ± 0.4 |
| CC(C)OC=O.COC | 76.2 ± 0.4 | -2.1 ± 0.4 |
| CC(C)=O.COCOC | 81.1 ± 0.4 | 9.1 ± 0.4 |
| CCC.COC(=O)OC | 87.3 ± 0.4 | -17.6 ± 0.4 |
| C.C=O.CC(C)OC=O | 88.9 ± 0.4 | 1.7 ± 0.4 |
| C.CC=O.CO[C]OC | 94.9 ± 0.4 | 54.3 ± 0.4 |

---

**C[C@@H]1CN[C@@H](N)S1**

| product | barrier (kcal/mol) | reaction energy (kcal/mol) |
|---|---|---|
| CC(S)CNC=N | 26.9 ± 0.5 | 2.9 ± 0.5 |
| CC(S)C/N=C/N | 31.6 ± 0.5 | 4.0 ± 0.5 |
| CC(S)C/N=C\N | 32.1 ± 0.5 | 4.7 ± 0.5 |
| CC1CN=CS1.N | 52.5 ± 0.5 | 6.1 ± 0.5 |
| C=CCNC(N)S | 71.7 ± 0.5 | 21.4 ± 0.5 |
| C/C=C\NC(N)S | 77.5 ± 2.1 | 15.6 ± 0.5 |
| NC1NCCCS1 | 92.8 ± 0.5 | 0.8 ± 0.5 |

---

**OC/C=C1\NCO1**

| product | barrier (kcal/mol) | reaction energy (kcal/mol) |
|---|---|---|
| C=[NH+]/C([O-])=C\CO | 34.8 ± 0.5 | 0.8 ± 0.5 |
| C=O.N=C=CCO | 47.9 ± 0.5 | 14.3 ± 0.5 |

---

**CN/C=C/C[SiH2]CC(N)S**

| product | barrier (kcal/mol) | reaction energy (kcal/mol) |
|---|---|---|
| CN/C=C/C[SiH2]CC([NH3+])[S-] | 34.6 ± 0.7 | 22.1 ± 0.7 |

---

**NNC#CCl.OBC(F)S**

| product | barrier (kcal/mol) | reaction energy (kcal/mol) |
|---|---|---|
| NN/C(=C\Cl)OBC(F)S | 27.0 ± 0.7 | -37.6 ± 0.7 |
| NN/C=C(\Cl)OBC(F)S | 53.6 ± 0.8 | -35.3 ± 0.7 |

---

**CCC[C@@H](CC)C[C@]1(C)CN1**

| product | barrier (kcal/mol) | reaction energy (kcal/mol) |
|---|---|---|
| CCCC(CC)C/C(C)=N/C | 66.7 ± 0.8 | -10.6 ± 0.8 |
| CCCC(/C=C(/C)CN)CC | 71.3 ± 0.8 | -8.3 ± 0.8 |
| CCCC(/C=C(\C)CN)CC | 87.3 ± 0.8 | -9.0 ± 0.8 |

---

**C=N[C@@](N)(O)[C@H](N)SN**

| product | barrier (kcal/mol) | reaction energy (kcal/mol) |
|---|---|---|
| C=NC(=O)C(N)SN.N | 39.7 ± 0.6 | 6.1 ± 0.6 |
| C=NC(N)(O)C=N.NS | 45.9 ± 0.6 | 21.4 ± 0.7 |
| N[C@@H]1SNCN[C@@]1(N)O | 51.1 ± 0.6 | -14.1 ± 0.6 |
| C=NC(=N)C(N)SN.O | 51.3 ± 0.6 | 12.0 ± 0.6 |

---

**CC(=C=O)C1=NC1C**

| product | barrier (kcal/mol) | reaction energy (kcal/mol) |
|---|---|---|
| C=CN=C=C(C)C=O | 48.3 ± 0.6 | -9.2 ± 0.6 |
| CC(=O)/C(C)=C1C=N\1 | 86.0 ± 0.6 | 7.1 ± 0.6 |

---

**C/C(CO)=C(\C)C(=N)O**

| product | barrier (kcal/mol) | reaction energy (kcal/mol) |
|---|---|---|
| C/C(CO)=C(\C)C(N)=O | 33.4 ± 0.6 | -13.7 ± 0.6 |
| CC1=C(C)C(N)(O)OC1 | 42.9 ± 0.6 | -9.3 ± 0.6 |
| CC1=C(C)C(=N)OC1.O | 55.6 ± 0.6 | -5.3 ± 0.6 |
| C[C@@H](CO)[C@]1(C)NC1=O | 67.4 ± 0.7 | 18.6 ± 0.6 |
| C=C(C)C(=C)C(=N)O.O | 85.3 ± 0.6 | 9.7 ± 0.6 |

---

**CC(C)(CF)CNS**

| product | barrier (kcal/mol) | reaction energy (kcal/mol) |
|---|---|---|
| CC(C)(CF)C[NH2+][S-] | 42.7 ± 0.6 | 9.1 ± 0.6 |
| CCC(C)(F)CNS | 82.4 ± 0.6 | -5.2 ± 0.6 |
| C=NS.CC(C)CF | 101.6 ± 0.6 | 19.6 ± 0.6 |
| CCC(C)(CF)NS | 108.5 ± 0.6 | 0.1 ± 0.6 |

---

**C=CONS.COCC(F)=S**

| product | barrier (kcal/mol) | reaction energy (kcal/mol) |
|---|---|---|
| CO/C=C(\F)SC(C)ONS | 27.6 ± 0.8 | -17.2 ± 0.8 |
| CO/C=C(/F)SC(C)ONS | 29.1 ± 0.8 | -17.0 ± 0.8 |

---

**CC[C@@]1(C)SCC2=N[C@@]21F**

| product | barrier (kcal/mol) | reaction energy (kcal/mol) |
|---|---|---|
| C/C=C(/C)C1(F)N=C1CS | 48.5 ± 0.7 | -3.2 ± 0.7 |
| C=C1N=C1F.CCC(C)=S | 55.4 ± 0.8 | 34.6 ± 0.8 |
| CCC1(C)SC=CN=C1F | 61.7 ± 0.7 | -44.1 ± 0.7 |
| CCC1(C)SC=C2N=C21.F | 78.1 ± 0.7 | 46.4 ± 0.7 |